Calculated reactions and barriers (gas phase, no zero-point energy; reactants and products apart; ±4 kJ/mol)

CCC(C)(F)[OH:1].NO[NH:3]NC=[CH2:2]>>CCC(C)(F)[OH:1].NO/[N:3]=[NH+]/[CH-][CH3:2]
broken O1-H4, N3-H5; formed O1-H5, H4-C2
energy change 46 kJ/mol   activation energy 98 kJ/mol